Substituent effects on [R]CC(=O)Cl with bromide (substitution at carbon), calculated (gas phase, no zero-point energy; relative to the pair in contact; products in contact; lowest routes found)

R = methylsulfinyl: CS(=O)CC(=O)Cl.[Br-] → CS(=O)CC(=O)Br.[Cl-]

R,barrier / kcal/mol,reaction energy / kcal/mol
fluoro,9.3 ± 0.5,6.0 ± 0.5
trifluoromethyl,9.9 ± 0.7,4.7 ± 0.7
cyano,10.5 ± 0.6,5.9 ± 0.6
bromo,10.8 ± 0.5,7.0 ± 0.5
ethynyl,11.3 ± 0.6,6.3 ± 0.6
propynyl,11.4 ± 0.6,6.4 ± 0.6
dimethylamino,11.8 ± 0.7,11.3 ± 0.7
H,12.0 ± 0.5,7.1 ± 0.5
ethyl,12.1 ± 0.6,5.2 ± 0.6
formyl,12.1 ± 0.7,7.4 ± 0.7
methylthio,12.3 ± 0.7,10.6 ± 0.6
mercapto,12.5 ± 0.5,11.8 ± 0.5
vinyl,12.7 ± 0.6,8.8 ± 0.6
4-(trifluoromethyl)phenyl,12.9 ± 1.1,12.4 ± 1.1
4-nitrophenyl,13.2 ± 1.1,12.5 ± 1.1
acetyl,14.0 ± 0.7,5.8 ± 0.7
carboxymethyl,14.9 ± 0.8,14.3 ± 0.8
2-oxopropyl,15.0 ± 0.8,10.4 ± 0.8
dimethylphosphino,15.8 ± 0.7,5.2 ± 0.6
methylsulfinyl,17.2 ± 0.7,16.3 ± 0.8